Calculated barriers (gas phase, no zero-point energy; relative to separate molecules; closed-shell steps only; from a machine-learned potential)

{
 "reactant": "CC(=O)OCO.c1ccncc1",
 "reactions_kcal_mol": [
  {
   "product": "C=O.CC(=O)O.c1ccncc1",
   "barrier": 26,
   "error": 1,
   "type": "loss of formaldehyde"
  },
  {
   "product": "C=C(OCO)OC1C=CN=CC1",
   "barrier": 68,
   "error": 1,
   "type": "addition"
  },
  {
   "product": "CC(=O)OCOC1CC=CC=N1",
   "barrier": 69,
   "error": 1,
   "type": "addition"
  },
  {
   "product": "O=C(CC1C=CCN=C1)OCO",
   "barrier": 71,
   "error": 1,
   "type": "addition"
  },
  {
   "product": "C=C(OCO)OC1C=CC=NC1",
   "barrier": 73,
   "error": 1,
   "type": "addition"
  }
 ]
}
{
 "reactant": "C=CC(=C)C.OCOC(F)(F)F",
 "reactions_kcal_mol": [
  {
   "product": "C=C(C)C(C)OCOC(F)(F)F",
   "barrier": 48,
   "error": 1,
   "type": "addition"
  },
  {
   "product": "C=CC(C)(C)OCOC(F)(F)F",
   "barrier": 50,
   "error": 1,
   "type": "addition"
  },
  {
   "product": "CC(C)=CCOCOC(F)(F)F",
   "barrier": 50,
   "error": 1,
   "type": "addition"
  }
 ]
}
{
 "reactant": "O=C(O)CCO.O=[O+][O-]",
 "reactions_kcal_mol": [
  {
   "product": "O=C(O)CC(O)OOO",
   "barrier": 23,
   "error": 2,
   "type": "addition"
  },
  {
   "product": "O=C(O)C(CO)OOO",
   "barrier": 30,
   "error": 2,
   "type": "addition"
  },
  {
   "product": "O=C(CCO)OOOO",
   "barrier": 42,
   "error": 2,
   "type": "addition"
  }
 ]
}
{
 "reactant": "CC(C)CO.S",
 "reactions_kcal_mol": [
  {
   "product": "CC(C)C=O.S.[H][H]",
   "barrier": 59,
   "error": 1,
   "type": "loss of hydrogen"
  }
 ]
}